Isomers, calculated energies in kJ/mol (electronic energies, gas phase; best shapes found; from a machine-learned potential, ±3 kJ/mol)

| isomer | energy |
|---|---|
| CC1(C)C(=N)O[C@@H](F)[C@H]1Cl | 0 |
| CC(C)(C#N)[C@H](Cl)[C@@H](O)F | 18 |
| CC(C)[C@H](Cl)[C@H](F)OC#N | 108 |

| isomer | energy |
|---|---|
| N#CC1(C=O)CN1C#CBr | 0 |
| O=CC1=C=NC(Br)=C=NC1 | 26 |
| BrC1=NC2=C3CN=C1OC32 | 146 |